Loss of hydrogen cyanide: 7 computed examples (gas phase, electronic energies; products apart; closed-shell steps only; ±3 kJ/mol)

(reaction energy; kJ/mol)
C=C(Cl)C=N>>C#N.C=CCl  54
C=NC(Cl)C(=N)C(=C)O>>C#N.C=C(O)/C(N)=C\Cl  42
C=NC(=S)C#C/C(C)=C\C>>C#N.C/C=C(/C)C=C=C=S  25
COC(F)C=N>>C#N.COCF  39
CC(C)C(C)C#CC=N>>C#CC(C)C(C)C.C#N  47
C=NOC(C)[SiH2]O>>C#N.CC(O)[SiH2]O  -95
C=NC(CCl)C(=O)CN>>C#N.NC/C(O)=C/CCl  34